Hydrogen shift, carried by another molecule, calculated barrier and reaction energy (electronic energies, gas phase; reactants and products apart; closed-shell steps only; machine-learned potential)

(barrier, reaction energy; kcal/mol)
C#[N+][O-].CC(=O)NC=O → CC(=O)NC=O.[C-]#[N+]O: 39.0 ± 0.6, 14.7 ± 0.6
CC(=O)NC=O.NN → C/C(O)=N\C=O.NN: 17.7 ± 0.6, 14.7 ± 0.6
C/C=C\C(C)F.N=CCO[C-]1C2O[S+]12 → C/C=C\C(C)F.N/C=C/O[C-]1C2O[S+]12: 75.8 ± 1.0, 3.1 ± 1.0
CC(=O)NC=O.N → C/C(O)=N\C=O.N: 23.7 ± 0.5, 14.7 ± 0.5
CS.Oc1ccco1 → CS.O=C1CC=CO1: 43.6 ± 0.7, -10.2 ± 0.6
C#[N+][O-].CC#CC=O → CC#CC=O.[C-]#[N+]O: 44.2 ± 0.6, 14.7 ± 0.6
CC(=O)NC=O.NN → CC(=O)/N=C/O.NN: 16.1 ± 0.6, 13.9 ± 0.6
N=NCN.S=C1NSSS1 → N=NCN.SC1=NSSS1: 9.3 ± 0.7, 0.9 ± 0.7
C#CCC=O.C#[N+][O-] → C#CCC=O.[C-]#[N+]O: 62.2 ± 0.6, 14.7 ± 0.6
CN(C)C.Nc1ccco1 → CN(C)C.N=C1CC=CO1: 29.2 ± 0.7, 4.1 ± 0.7
C=CO.CSC=O → CC=O.CSC=O: 43.5 ± 0.5, -9.3 ± 0.5
CC(=O)NC=O.N → CC(=O)/N=C/O.N: 22.7 ± 0.5, 13.9 ± 0.5